Calculated relative energies of isomers, kcal/mol (gas phase, no zero-point energy; best shapes found; machine-learned potential, ±0.4 kcal/mol)

| isomer | energy |
|---|---|
| [O-]/C=C\C(F)F | 0.0 |
| C=C([O-])C(F)F | 6.1 |
| CC([O-])=C(F)F | 20.4 |
| [O-]/C(=C/F)CF | 21.2 |
| C=C(O)[C-](F)F | 42.4 |
| [CH-]=C(O)C(F)F | 46.6 |